Isomers by computed energy, kcal/mol (electronic energies, gas phase; best shapes found)

isomer,energy
CB1NCS/C=C(\C)CCO1,0.0
CB1NCS[C@H]2OCC[C@@]12C,11.5 ± 0.8
C=C1B(C)NCSC1OCC,25.4 ± 0.8
CB=NCS[C@H]1OCC[C@@H]1C,37.7 ± 0.8
C=BNCS[C@H]1OCC[C@@H]1C,64.0 ± 0.8
C=[NH+][B-]1(C)C(S)C1(C)CC=O,65.0 ± 0.8

isomer,energy
CO[C@H](O)[C@@]1(O)CNSN1,0.0
COC(O)C(=O)CNSN,2.6 ± 0.7
CO/C(O)=C(\O)CNSN,13.6 ± 0.7
CO[C@H](O)[C@@](O)(CN)N=S,18.7 ± 2.1

isomer,energy
CCOC(N)/C=N/C,0.0
C=NCC(N)OCC,1.3 ± 0.6
CCO[C@H](N)[C@@H]1CN1,9.3 ± 0.6

isomer,energy
CC#CCCOC(F)(F)F,0.0
CC#CC(C)OC(F)(F)F,0.9 ± 0.7
CC(OC(F)(F)F)=C1CC1,5.6 ± 0.7
CC1=CC1COC(F)(F)F,18.9 ± 0.7

isomer,energy
CCCCOC(C)=O,0.0
C[C@]1(O)CCC[C@H]1O,7.2 ± 0.3
CCCC(O)C(C)=O,8.8 ± 0.3
CC(=O)CCCCO,13.2 ± 0.3
C/C(O)=C\CCCO,25.0 ± 0.3
C=C(O)CCCCO,25.0 ± 0.3
C[C@]1(O)CC[C@@H]1CO,27.6 ± 0.3

isomer,energy
N=C(F)CC(O)S,0.0
N=C(F)C(S)CO,4.2 ± 0.5
N=C(S)C(F)CO,10.0 ± 0.5
N[C@]1(F)OC[C@@H]1S,10.0 ± 0.5